Computed reactions, easiest found (gas phase, electronic energies; products apart; ±0.02 eV)

Reactions of CCC(O)(F)NO

| product | barrier (eV) | reaction energy (eV) |
|---|---|---|
| CCC(=O)NO.F | 1.28 | +0.06 |
| CC/C(O)=N/O.F | 1.55 | +0.13 |
| CC/C(F)=N\O.O | 2.73 | +0.60 |